Isomers, calculated energies in kcal/mol (gas phase, electronic energies; best shapes found)

CC/C(C)=C\C(=O)C(Br)=C=O < C=CC(C)CC(=O)C(Br)=C=O < C[C@@H]1C=C(C(Br)=C=O)O[C@@H]1C
0.0, 4.5 ± 0.8, 4.7 ± 0.8

---

CC12C=CN=C1OCO2 < CC12N=CC=C1OCO2 < Cn1ccc2c1OCO2 < CC1=NC=CC12OCO2 < C[C@@]12NC=C[C@@]13O[C@H]3O2
0.0, 0.1 ± 0.6, 5.2 ± 0.6, 11.7 ± 0.6, 27.8 ± 0.6

---

CC(=O)Cc1cnc(C)n1C < CC(=O)Cc1c[n+](C)[c-]n1C < CC1=C[C@@H]2[C@H](O1)N(C)[C]N2C < C=C1C[C@@H]2[C@H](O1)N(C)[C]N2C < [CH2-][n+]1cc(CC(C)=O)n(C)c1 < CC(=O)CC1=[C-][NH+](C)[C]N1C
0.0, 34.6 ± 0.8, 46.9 ± 0.8, 51.9 ± 0.8, 63.7 ± 0.8, 105.7 ± 0.8

---

O=C(O)CCCC(=O)Cl < O=C1CCC(O)(CCl)O1 < O=C1CCCC(O)(Cl)O1 < O=C=CCCC(O)(O)Cl
0.0, 4.9 ± 0.6, 7.3 ± 0.6, 36.4 ± 0.6

---

C=C(O)C(N)=C=C=O < CC(=O)C(=N)C#CO < C=C(O)C(=N)C#CO
0.0, 17.5 ± 0.6, 27.8 ± 0.6

---

C[C@@H]1C[C@](Cl)(Br)[C@](F)(Cl)N1C < C/N=C(/CC(C)Br)C(F)(Cl)Cl < C[C@@H]1C[C@@](Br)(C(F)(Cl)Cl)N1C
0.0, 14.6 ± 0.8, 19.4 ± 0.8

---

C[C@@H](O)C(=O)[C@H](F)P < CC(O)/C(=C/F)OP < C[C@@H]1O[C@]1(CF)OP < CC(O)/C(CF)=[O+]/[PH-]
0.0, 9.7 ± 0.6, 13.9 ± 0.6, 37.0 ± 2.1

---

O=CN1CC=C(O)PC1 < O=C1C=CN(CO)CP1 < O=C1PCN2COC1C2 < OC1=PCN2COC1C2 < O=C=PCN1CCOC1 < O=CPCN1C=COC1 < OC1=C2CN(CO2)CP1
0.0, 6.9 ± 0.6, 10.6 ± 0.6, 17.6 ± 0.7, 21.0 ± 0.6, 36.7 ± 0.6, 49.6 ± 0.7

---

C=C(O)/C=N/C#CBr < OC1=CN(C#CBr)C1 < BrC#CN1C[C@@H]2O[C@@H]21
0.0, 24.1 ± 0.6, 33.8 ± 0.6

---

C=CC(=O)B1CCS1 < C1=C2OB2SCCC1 < C=C=C(O)B1CCS1 < C1=C(B2CCS2)OC1
0.0, 6.1 ± 0.6, 16.3 ± 0.6, 19.8 ± 0.6